Loss of formaldehyde: 15 computed examples (gas phase, electronic energies; products apart; closed-shell steps only; machine-learned potential)

(barrier, reaction energy; kJ/mol)
CO/C(CCCO)=N/CCO → C=NC(CCCO)OC.C=O: 268 ± 3, +146 ± 3
C/N=C(/CCF)OC → C/N=C/CCF.C=O: 341 ± 2, +83 ± 2
CO/C(CO)=N\Cc1ccc(F)cc1 → C=O.OC/C=N/Cc1ccc(F)cc1: 355 ± 4, +82 ± 4
OCO[C@@H]1C[C@H]1Cl → C=O.O[C@@H]1C[C@H]1Cl: 208 ± 2, +72 ± 2
CCC(=C=NCO)C#N → C=O.CCC(C#N)C#N: 125 ± 3, -4 ± 3
CO/C(CC(C)C)=N\CO → C=O.COC(=N)CC(C)C: 196 ± 3, +42 ± 3
CO/C(CC1CC1)=N\CS(C)(=O)=O → C=O.CS(=O)(=O)C/N=C/CC1CC1: 344 ± 4, +86 ± 4
CO/C(CCN)=N\CCCO → C=O.NCC/C=N/CCCO: 330 ± 3, +82 ± 3
CC#C/C(OC)=C(\F)Cl → C=O.CC=C=C=C(F)Cl: 248 ± 3, +89 ± 3
C/N=C(\CC=O)OC → C=NC(=C)OC.C=O: 270 ± 2, +155 ± 2
C/N=C(\CC#N)OC → C=O.CN[C]CC#N: 357 ± 2, +235 ± 2
CO/C(C)=N\CC(C)=O → C/C=N/CC(C)=O.C=O: 351 ± 3, +84 ± 3
CO/C(CCC#N)=N\CO → C=O.N#CCC/C=N/CO: 345 ± 3, +78 ± 3
CO/C(CCN)=N\Cc1ccccc1 → C=O.NCC/C=N/Cc1ccccc1: 348 ± 4, +90 ± 4
COC(=O)C/N=C(\CC(C)C)OC → C=O.COC(=O)CN[C]CC(C)C: 365 ± 4, +247 ± 4